Calculated reaction energies (gas phase, no zero-point energy; ±0.02 eV)

# CS(=O)(=O)CCC=O
- C=S1(=O)CCC(O)O1: ΔE = 1.85 eV
- CS(=O)(=O)C/C=C\O: ΔE = 0.16 eV
- CS1(=O)=CCC(O)O1: ΔE = 1.90 eV
- CS(=O)(O)=CCC=O: ΔE = 1.86 eV
- C=S(=O)(O)CCC=O: ΔE = 2.03 eV
- CS(=O)(=O)C/C=C/O: ΔE = 0.33 eV
- CS1(=O)(O)CCC1=O: ΔE = 2.40 eV
- O=S1(=O)CCC(O)C1: ΔE = -0.27 eV